Loss of hydrogen bromide, calculated (gas phase, no zero-point energy; products apart; closed-shell steps only)

(barrier, reaction energy; kJ/mol)
- C=C=C(C)C(N)(Cl)Br → Br.C#C/C(C)=C(/N)Cl: 109 ± 2, 63 ± 3
- CC(C)(Br)CO → Br.C=C(C)CO: 186 ± 2, 105 ± 2
- C=C=C(F)C(Br)COC → Br.C=C=C(F)/C=C\OC: 230 ± 9, 69 ± 3
- CO[C@]1(Br)C[C@@H]1CF → Br.COC1=C(CF)C1: 231 ± 3, 186 ± 3
- CCC(N)CCBr → Br.C=CC(N)CC: 234 ± 2, 89 ± 2
- C/C(O)=C(/P)Br → Br.CC(O)=C=P: 257 ± 2, 121 ± 2